Retro-[4+2] cycloaddition: 6 computed examples (gas phase, electronic energies; products apart; machine-learned potential, ±0.03 eV)

(reaction energy, barrier; eV)
C1=C2OCC1CCS2 → C=C.S=C1C=CCO1: -0.65, 1.07
CO[C@@]1(F)C[C@H](S)OC(F)=N1 → C=CS.CO/C(F)=N/C(=O)F: 0.80, 1.82
NC1=C=CSCC1 → C#CC(=C)N.C=S: 1.39, 1.83
CO[C@@]1(F)C[C@H](S)OC(F)=N1 → C=CS.CO/C(F)=N\C(=O)F: 0.95, 1.89
C[C@@H]1S[C@@H](F)C2=C[C@H]21 → CC=S.FC=C1C=C1: 1.67, 2.01
CC1=C(Cl)NCOC1=S → C=O.CC(=C=S)C(=N)Cl: 1.63, 2.33